Isomers, calculated energies in kcal/mol (gas phase, no zero-point energy; best shapes found; ±0.5 kcal/mol)

O=C(S)CC1CC1 < O=C(CS)C1CC1 < O=CC(S)C1CC1 < S=COCC1CC1 < OC(C=S)C1CC1 < OC(S)C=C1CC1 < S[C@@H]1O[C@@H]1C1CC1
0.0, 2.9, 10.9, 14.8, 17.2, 30.4, 31.4